Computed reactions, easiest found (gas phase, no zero-point energy; relative to the pair in contact; products in contact; from a machine-learned potential, ±0.6 kcal/mol)

{
 "reactant": "C=[N+]([O-])[O-].CCCCl",
 "reactions_kcal_mol": [
  {
   "product": "C=[N+]([O-])OCCC.[Cl-]",
   "barrier": 16.8,
   "reaction_energy": -7.6,
   "type": "substitution at carbon"
  },
  {
   "product": "CCCC[N+](=O)[O-].[Cl-]",
   "barrier": 19.4,
   "reaction_energy": -32.0,
   "type": "substitution at carbon"
  },
  {
   "product": "C=CC.C=[N+]([O-])O.[Cl-]",
   "barrier": 27.3,
   "reaction_energy": -4.8,
   "type": "loss of chloride"
  },
  {
   "product": "C=CC.C[N+](=O)[O-].[Cl-]",
   "barrier": 29.3,
   "reaction_energy": -16.5,
   "type": "loss of chloride"
  }
 ]
}